Lowest calculated barriers found (gas phase, electronic energies; reactants and products apart; closed-shell steps only; machine-learned potential)

Cc1cscnc1=S.NCCC1=CC1
  CC1=CSC=N[C@@]1(S)[C@@H]1C=C1CCN   Ea = 102 ± 4 kJ/mol, reaction energy -57 ± 4 kJ/mol  (addition)

* * *

C=C(Cl)C1OCNCO1
  C=C(Cl)C=O.C=N.C=O   Ea = 204 ± 3 kJ/mol, reaction energy 176 ± 3 kJ/mol
  CC1(Cl)C2OCN1CO2   Ea = 348 ± 3 kJ/mol, reaction energy -18 ± 3 kJ/mol
  C#CC1OCNCO1.Cl   Ea = 349 ± 3 kJ/mol, reaction energy 174 ± 3 kJ/mol  (loss of hydrogen chloride)

* * *

C=C(C)[C@@H](NO)[C@@H](C)N
  CC(C)=CNO.CC=N   Ea = 236 ± 3 kJ/mol, reaction energy 76 ± 3 kJ/mol
  C=C(C)C(=N)C(C)N.O   Ea = 256 ± 3 kJ/mol, reaction energy -118 ± 3 kJ/mol  (loss of water)
  C[C@@H](N)[C@@H]1NOC1(C)C   Ea = 303 ± 3 kJ/mol, reaction energy 17 ± 3 kJ/mol

* * *

C1CC1CC1CO1
  O=CCCC1CC1   Ea = 253 ± 8 kJ/mol, reaction energy -93 ± 1 kJ/mol
  OC/C=C/C1CC1   Ea = 257 ± 1 kJ/mol, reaction energy -43 ± 1 kJ/mol
  CC(=O)CC1CC1   Ea = 258 ± 9 kJ/mol, reaction energy -118 ± 1 kJ/mol
  OC/C=C\C1CC1   Ea = 268 ± 1 kJ/mol, reaction energy -39 ± 1 kJ/mol
  CC/C=C/C1CO1   Ea = 328 ± 1 kJ/mol, reaction energy -33 ± 1 kJ/mol
  C1CC1C1COC1   Ea = 372 ± 1 kJ/mol, reaction energy 2 ± 1 kJ/mol